Computed reactions, easiest found (gas phase, electronic energies; products apart; closed-shell steps only)

Reactions of CCOC(O)CN
- CCO.NCC=O: barrier 48.9 ± 0.5 kcal/mol, ΔE = 17.7 ± 0.5 kcal/mol
- CCO/C=C/N.O: barrier 71.9 ± 0.5 kcal/mol, ΔE = 21.9 ± 0.5 kcal/mol
- C=C.NCC(O)O: barrier 74.6 ± 0.5 kcal/mol, ΔE = 18.0 ± 0.5 kcal/mol
- CCO.N/C=C/O: barrier 77.4 ± 0.5 kcal/mol, ΔE = 26.9 ± 0.5 kcal/mol
- CCOC=O.CN: barrier 90.3 ± 0.5 kcal/mol, ΔE = 5.9 ± 0.5 kcal/mol

* * *

Reactions of N#CCC1(C(=O)F)CC1
- C=CC(CC#N)C(=O)F: barrier 66.6 ± 0.6 kcal/mol, ΔE = 0.5 ± 0.6 kcal/mol
- N#CCC(=C=O)CCF: barrier 71.0 ± 0.6 kcal/mol, ΔE = 19.0 ± 0.6 kcal/mol
- N#C[C@@H]1C2(CC2)[C@]1(O)F: barrier 80.4 ± 2.1 kcal/mol, ΔE = 43.7 ± 0.6 kcal/mol
- C=C/C(CC#N)=C(\O)F: barrier 86.2 ± 0.6 kcal/mol, ΔE = 17.2 ± 0.6 kcal/mol
- N=C=CC1(C(=O)F)CC1: barrier 94.2 ± 0.6 kcal/mol, ΔE = 26.4 ± 0.6 kcal/mol
- O=C(F)[C@@]12C[C]N[C@@H]1C2: barrier 94.6 ± 0.6 kcal/mol, ΔE = 40.8 ± 0.6 kcal/mol
- N#CCC1(F)CC1.[C-]#[O+]: barrier 102.2 ± 0.7 kcal/mol, ΔE = 22.8 ± 0.6 kcal/mol